Calculated reaction path (gas phase, electronic energies; machine-learned potential, ±2 kJ/mol)

O=C1C=CC1(O)CO → O=C=C/C=C(/O)CO (ring opening)

Start (Å)
O -2.24 0.38 0.46
C -1.35 -0.03 -0.24
C -1.20 -0.98 -1.37
C 0.13 -0.76 -1.43
C 0.19 0.23 -0.28
O 0.59 1.52 -0.67
C 0.89 -0.19 0.99
O 0.67 0.80 1.99
H -1.87 -1.63 -1.91
H 0.92 -1.14 -2.07
H 0.74 2.01 0.14
H 0.54 -1.17 1.32
H 1.97 -0.23 0.84
H -0.28 0.82 2.17

Saddle point (Å), 106 kJ/mol above the start
O -2.47 0.27 0.36
C -1.59 -0.32 -0.17
C -1.08 -1.24 -1.06
C 0.09 -0.55 -1.43
C 0.38 0.36 -0.39
O 0.82 1.61 -0.74
C 0.83 -0.06 0.98
O 0.42 0.88 1.96
H -1.44 -2.23 -1.31
H 0.54 -0.53 -2.41
H 1.05 2.07 0.07
H 0.50 -1.07 1.21
H 1.92 -0.03 1.02
H -0.54 0.90 1.96

Product (Å), -5 kJ/mol from the start
O -2.84 -1.03 0.70
C -2.01 -1.22 -0.09
C -1.03 -1.42 -0.95
C -0.10 -0.34 -1.32
C 0.61 0.39 -0.46
O 1.41 1.39 -0.92
C 0.69 0.21 1.03
O 0.69 1.48 1.69
H -1.00 -2.40 -1.42
H 0.02 -0.12 -2.37
H 1.62 1.95 -0.17
H -0.10 -0.44 1.41
H 1.65 -0.23 1.28
H -0.21 1.83 1.66

Bond lengths, start to saddle to product (Å; atoms in order): C2-C5 1.56, 2.09, 3.10


C=C=C(C)C(Cl)(CC)CF → C=C=C(C)/C(=C/F)CC.Cl (loss of hydrogen chloride)

Start (Å)
C -1.18 -2.35 -1.02
C -0.27 -1.58 -0.47
C 0.64 -0.82 0.07
C 2.10 -1.18 -0.02
C 0.25 0.42 0.84
Cl 0.56 0.06 2.60
C -1.22 0.81 0.71
C -1.60 1.37 -0.65
C 1.17 1.57 0.45
F 0.77 2.74 1.07
H -1.51 -2.19 -2.04
H -1.63 -3.16 -0.46
H 2.66 -0.46 -0.63
H 2.22 -2.17 -0.47
H 2.55 -1.20 0.97
H -1.43 1.55 1.48
H -1.81 -0.07 0.94
H -2.67 1.53 -0.70
H -1.11 2.33 -0.84
H -1.33 0.69 -1.46
H 2.20 1.37 0.76
H 1.12 1.72 -0.62

Saddle point (Å), 199 kJ/mol above the start
C -1.24 -2.47 -0.85
C -0.32 -1.63 -0.53
C 0.64 -0.77 -0.20
C 2.10 -1.11 -0.34
C 0.22 0.51 0.30
Cl 1.22 -0.24 2.96
C -1.19 0.83 0.60
C -1.81 1.57 -0.60
C 1.23 1.51 0.53
F 0.73 2.77 0.74
H -1.69 -2.47 -1.84
H -1.59 -3.20 -0.13
H 2.59 -0.44 -1.06
H 2.21 -2.13 -0.69
H 2.58 -1.00 0.63
H -1.20 1.48 1.47
H -1.74 -0.08 0.82
H -2.84 1.85 -0.35
H -1.26 2.47 -0.84
H -1.84 0.93 -1.48
H 1.59 1.05 1.54
H 2.06 1.54 -0.17

Product (Å), 44 kJ/mol from the start
C -1.19 -2.45 -0.64
C -0.29 -1.53 -0.46
C 0.64 -0.61 -0.29
C 2.08 -0.91 -0.61
C 0.27 0.72 0.24
Cl 1.41 -0.73 3.35
C -1.18 1.05 0.48
C -1.89 1.46 -0.81
C 1.23 1.62 0.47
F 0.94 2.84 0.94
H -1.71 -2.54 -1.58
H -1.44 -3.15 0.15
H 2.46 -0.22 -1.36
H 2.17 -1.92 -1.01
H 2.70 -0.84 0.28
H -1.25 1.85 1.21
H -1.67 0.17 0.91
H -2.95 1.64 -0.62
H -1.45 2.37 -1.21
H -1.80 0.68 -1.56
H 1.10 0.00 2.35
H 2.29 1.48 0.31

Changing bonds at start, saddle and product (Å; atoms numbered as listed): C5-Cl6 1.82, 2.94, 3.62; C9-H21 1.09, 1.17, 2.48; Cl6-H21 2.79, 1.95, 1.28